Calculated relative energies of isomers, kJ/mol (electronic energies, gas phase; best shapes found)

isomer,energy
C[C@H]1OC[C@@H]1/C(F)=N/N,0
C=C/C(CO)=C(/F)NN,25 ± 3
CC1OC/C1=C(\F)NN,77 ± 3

isomer,energy
C=CC#CC(N)=O,0
C=CC#CC(=N)O,45 ± 2
NCC=C=C=C=O,113 ± 2
C=C/C=C1\OC1=N,127 ± 2
CC=C=C1NC1=O,169 ± 2
NC1=C=C=CCO1,241 ± 2

isomer,energy
CC(=S)C(S)NO,0
C[C@]1(S)ON[C@H]1S,40 ± 2
CC(=[SH+])C(S)N[O-],140 ± 9

isomer,energy
C[C@H]1OCC[C@@H](S)C1=O,0
C[C@H]1OCC[C@]1(O)C=S,43 ± 3
C=C[C@](O)(C=S)[C@@H](C)O,84 ± 3
CCOCCC(=O)C=S,89 ± 3
C=COCC/C(O)=C/S,96 ± 3

isomer,energy
CC1=NC(S)CC1,0
S[C@H]1CC[C@@H]2CN21,98 ± 2
S/C=N/CC1CC1,128 ± 2
CCC1CN1C=S,129 ± 2
[S-]C1CCC2C[NH+]12,178 ± 2

isomer,energy
O=C(S)/C(=C\O)CO,0
O/C=C(/CO)C(O)=S,4 ± 2
OCC1=C(O)SC1O,103 ± 2